Easiest reactions found, calculated (electronic energies, gas phase; relative to separate molecules; machine-learned potential, ±0.03 eV)

Start: CC(F)S.CC1(C)NC1=N
  CC(F)SC(=N)C(C)(C)N   barrier 1.23 eV; reaction energy -1.86 eV
  CC(C)NC(=N)SC(C)F   barrier 2.05 eV; reaction energy -1.99 eV